Calculated relative energies of isomers, kJ/mol (electronic energies, gas phase; best shapes found; machine-learned potential, ±3 kJ/mol)

C=CC(=N)N(C)C(C)C  0
C=C=C(N)N(C)C(C)C  97
C=C[C-](N)[N+](C)=C(C)C  153
C=C=C([NH-])[NH+](C)C(C)C  234